Calculated relative energies of isomers, kcal/mol (gas phase, electronic energies; best shapes found; ±0.6 kcal/mol)

C[C@H]1CC=CC[C@@H]1Br  0.0
CC1CC=C(Br)CC1  0.6
BrC1CC=CCCC1  6.0
BrC1C=CCCCC1  6.3
C=CCCC(Br)C=C  25.0

C[C@H](C[C@@H](Br)CO)B(O)O  0.0
COCC(Br)CCB(O)O  10.3
COC(CBr)CCB(O)O  11.3
CC[C@H](Br)[C@@H](OC)B(O)O  12.0

C=C[C@H](CCO)C[C@@H](C=C)C(C)=O  0.0
C=C[C@H](CCO)C[C@@H](C=C)[C@@H]1CO1  26.0
C=C[C@H](CCO)C[C@@H](C=C)[C@@H]1[CH-][OH+]1  90.1

CC[C@H]1CC[C@@]1(Br)CO  0.0
C=CCCCC(Br)CO  0.5
OCC(Br)CCC1CC1  6.3

OCCCC(Br)c1ccco1  0.0
Br[C@H]1CCCO[C@@H]2C=CO[C@@H]12  10.3
OCCC/C=C1\C=CC(Br)O1  11.8
Br[C@H]1CCCO[C@H]2C=CO[C@H]12  11.8
O=C/C=C\C=C(/Br)CCCO  16.0

C=C[C@H](CC(=O)O)C[C@H](C#CC)C=C  0.0
C=CC1=C=C(C)C(O)(O)CC(C=C)C1  14.4
C=C[C@H](CC(=O)O)C[C@]1(C=C)C=C1C  16.1